[3,3] sigmatropic shift, calculated barrier and reaction energy (gas phase, no zero-point energy; closed-shell steps only; ±0.6 kcal/mol)

(barrier, reaction energy; kcal/mol)
FC1=C(Br)CSC(=S)C1=S | C=C(Br)C1(F)SC(=S)C1=S | 50 | 11
C#CC(C)(C)C=C=O | C#COC=C=C(C)C | 59 | 39
C=NCN(O)C(=C)C=N | C=NCC/C(C=N)=N/O | 34 | -15
C=C1[C@H](CC#N)[C@@H]1O | C=C=NCC1=CC1O | 61 | 40
C=CC(C)N(Br)/C(O)=C\C | C/C=C/CC(C)/C(O)=N/Br | 29 | -25
C=CC(C)P1CC=C1C | C/C=C/CC1CP=C1C | 24 | 0
C=CC(N)(O)Cc1ccncc1 | C=C1C=CN=CC1C/C=C(/N)O | 57 | 27
C=CCOC=C=NC(C)=O | C=CC/C(C=O)=N/C(C)=O | 32 | -33
C=C(C)C1CC1=C=N | CC1=CCC#CNC1 | 42 | 13
C=C(O)COC(=C)C | C=C(O)CCC(C)=O | 34 | -22